Computed reactions, easiest found (electronic energies, gas phase; relative to separate molecules; products apart, ions in contact; machine-learned potential, ±0.6 kcal/mol)

reaction, barrier, reaction energy (kcal/mol)
CP(CN)OC(C)(N)Cl>>CC(=N)OP(C)CN.Cl,13.2,+12.3
CP(CN)OC(C)(N)Cl>>CC(=[NH2+])OP(C)CN.[Cl-],13.2,+2.3
CP(CN)OC(C)(N)Cl>>CC(=N)Cl.CP(O)CN,49.3,+13.7
CP(CN)OC(C)(N)Cl>>C.CP(CN)OC(=N)Cl,109.3,+16.1
FCOC(F)Br.N/C(Br)=C\Cl>>F.N=C(Br)[C@H](Cl)CO[C@@H](F)Br,54.6,-12.8
FCOC(F)Br.N/C(Br)=C\Cl>>N[C@](Br)(CCl)[C@H](F)O[C@H](F)Br,69.5,-26.7
FCOC(F)Br.N/C(Br)=C\Cl>>N[C@H](Br)[C@H](Cl)[C@H](F)O[C@H](F)Br,101.0,-24.7
COC(N)C(Cl)=C=O>>CO/C=C(/Cl)C(N)=O,39.1,-24.4
COC(N)C(Cl)=C=O>>C=O.N/C=C(\Cl)C=O,41.7,-4.2
COC(N)C(Cl)=C=O>>COC=N.O=C=CCl,51.8,+12.4
COC(N)C(Cl)=C=O>>CO.N=CC(Cl)=C=O,52.0,+13.2
C[C@]1(Cl)C(S)=C[C@H]1O>>C/C(Cl)=C(S)/C=C/O,31.4,-6.7
C[C@]1(Cl)C(S)=C[C@H]1O>>C/C(Cl)=C(S)\C=C/O,41.0,-7.4
C[C@]1(Cl)C(S)=C[C@H]1O>>CC1(Cl)C=CC1=S.O,68.5,+11.7
C[C@]1(Cl)C(S)=C[C@H]1O>>C=C(S)C(C)(Cl)C=O,76.7,-8.0
C[C@]1(Cl)C(S)=C[C@H]1O>>CC(Cl)/C(S)=C\C=O,81.2,-12.4
O=CC1=NCC(F)=C1>>O=CC1=CC(F)C=N1,34.0,+9.1
O=CC1=NCC(F)=C1>>O=Cc1cc(F)c[nH]1,35.1,-17.2
O=CC1=NCC(F)=C1>>FC1=C[C]NC1.[C-]#[O+],64.4,+37.7
O=CC1=NCC(F)=C1>>O/C=C1\C=C(F)C=N1,78.2,+1.5
C=CSC(C)(O)S>>CC(O)=S.CC=S,30.6,+2.9
C=CSC(C)(O)S>>CC(=O)S.CC=S,32.1,+1.0
C=CSC(C)(O)S>>C=CS.CC(O)=S,36.7,+5.6
C=CSC(C)(O)S>>C=CSC(C)=O.S,39.2,-0.2
C=CSC(C)(O)S>>C=CSC(C)=S.O,39.7,+3.6
C=CSC(C)(O)S>>C=CS.CC(=O)S,41.0,+3.7
C=CSC(C)(O)S>>C=C(O)S.CC=S,48.2,+20.1